Loss of dimethylamine, calculated (electronic energies, gas phase; products apart; closed-shell steps only; machine-learned potential, ±0.6 kcal/mol)

(barrier, reaction energy; kcal/mol)
CNC(O)(NC)C(=O)C(N)Cl → CNC.N=C(O)C(=O)C(N)Cl: 81.5, +14.1
COCC(CO)N(C)C → CNC.COC/C=C\O: 72.1, +14.8
CNCC(=O)N=C(C)C → C=C(C)N=C=O.CNC: 77.5, +15.8
COC(O)N(C)C → CNC.COC=O: 35.2, +2.6